Computed reactions, easiest found (electronic energies, gas phase)

**C=C/C(O)=C1\SC1C=C**
  C=C/C=C1/SCC=C1O   activation energy 18.6 ± 2.1 kcal/mol, energy change -27.6 ± 0.6 kcal/mol
  C=C/C=C1/SC1(O)C=C   activation energy 19.1 ± 2.1 kcal/mol, energy change -1.6 ± 0.6 kcal/mol
  C=CC(=O)[C@H]1S[C@H]1C=C   activation energy 51.6 ± 0.6 kcal/mol, energy change -13.2 ± 0.6 kcal/mol
  OC1=CCC[C@H]2[C@@H]3S[C@]123   activation energy 74.0 ± 0.7 kcal/mol, energy change 0.7 ± 0.6 kcal/mol